Isomers, calculated energies in kcal/mol (gas phase, electronic energies; best shapes found; from a machine-learned potential)

CC1(C(=O)Br)OCCO1 < C=C(OCCO)C(=O)Br < C[C@@]12OC[C@@H](O1)[C@]2(O)Br
0.0, 13.4 ± 0.6, 25.2 ± 0.6

---

CP(N)OC/C=C\O < CP(N)C(C=O)CO < CP1N[C@@H](O)[C@H]1CO < CP(N)[C@@H]1CO[C@@H]1O
0.0, 8.7 ± 0.6, 17.6 ± 0.6, 19.2 ± 0.6

---

CC(=O)CCN/C=N/C(C)=O < CC(=O)CC/N=C/NC(C)=O < CC(=O)N/C=N/C/C=C(/C)O < CC(=O)CC/N=C/N=C(\C)O < C=C(O)CC/N=C/NC(C)=O < C=C([O-])/[NH+]=C\NCCC(C)=O
0.0, 3.7 ± 0.8, 13.5 ± 0.8, 14.3 ± 0.8, 17.3 ± 0.8, 35.2 ± 0.8

---

N=CCC(Br)=C=CCl < NC/C=C(/Br)C#CCl < N[C@@H]1C[C@]1(Br)C#CCl
0.0, 9.3 ± 0.6, 16.8 ± 0.6

---

C/C=C/C=N/CCCl < C/C=C\C=N\CCCl < CC/C=C/N=C/CCl < CC/C=C/N=C\CCl < ClCC/N=C/C1CC1 < CCC=C=NCCCl < ClCCNC=C1CC1
0.0, 1.7 ± 0.6, 2.8 ± 0.6, 6.9 ± 0.6, 9.8 ± 0.6, 11.8 ± 0.6, 25.6 ± 0.6

---

C=C1COC2(COC2)O1 < C#CCOC(=O)COC < C#CCOC1(O)COC1
0.0, 3.6 ± 0.4, 28.5 ± 0.4